Loss of carbon dioxide: 5 computed examples (electronic energies, gas phase; reactants and products apart; closed-shell steps only)

barrier, reaction energy in kcal/mol
- CC(=C=CN)CC(=O)O → C=C(C)/C=C\N.O=C=O: 26.9 ± 0.7, -20.4 ± 0.6
- CCOCC(=O)O → CCOC.O=C=O: 79.2 ± 0.3, -6.0 ± 0.3
- CN1N=C1CF.O=C=NC(=O)O → CN1N=C1CF.N=C=O.O=C=O: 7.6 ± 0.9, -9.6 ± 0.8
- C=C(C(=O)O)C(O)=C=S → C=CC(O)=C=S.O=C=O: 72.9 ± 0.6, -4.2 ± 0.6
- CC(=S)OC(=O)Cl → CC(=S)Cl.O=C=O: 31.2 ± 0.5, -18.9 ± 0.5